Lowest calculated barriers found (electronic energies, gas phase; products apart; closed-shell steps only; machine-learned potential, ±0.6 kcal/mol)

Start: CONC/C(C)=C\O
* C/C(C=N)=C/O.CO, ΔE -29 kcal/mol   barrier 65 kcal/mol